Isomers, calculated energies in kJ/mol (gas phase, no zero-point energy; best shapes found; machine-learned potential, ±1.5 kJ/mol)

CC/C=C1\CCCC1=O < C=C(C)C1CCCC1=O < C=CCC1CCCC1=O < O=C1CCCC1C1CC1 < OC1=C(C2CC2)CCC1 < OC1=CCCC1C1CC1 < O=CCC/C=C/C1CC1 < O=C[C@@H]1CC[C@H]1C1CC1 < C=CC/C(O)=C/C1CC1 < C=CC(C(=C)O)C1CC1
0, 10, 18, 46, 80, 92, 136, 149, 156, 166

---

C/C(O)=C(/C#N)C(=O)F < CC(=O)c1cnoc1F < C=C(O)c1cnoc1F
0, 153, 204